Computed reactions, easiest found (gas phase, electronic energies; products apart; from a machine-learned potential)

**F[C@@H]1[C@@H](F)N1N=S**
  F/C=C/F.N#[N+][S-]   energy change -37.3 ± 0.5 kcal/mol; activation energy 24.3 ± 0.5 kcal/mol  (retro-[2+1] cycloaddition)
  F/C=[N+](/[CH-]F)N=S   energy change 37.8 ± 2.1 kcal/mol; activation energy 49.7 ± 2.1 kcal/mol  (ring opening)
  FC1C=N1.FN=S   energy change 42.2 ± 0.5 kcal/mol; activation energy 64.3 ± 0.5 kcal/mol

**C=C1ON1C(=O)Cl**
  O=C(Cl)N1CC1=O   energy change -46.6 ± 0.5 kcal/mol; activation energy 14.0 ± 2.1 kcal/mol  ([1,3] shift of a group)
  C=C=O.O=C=NCl   energy change -19.8 ± 0.5 kcal/mol; activation energy 23.1 ± 0.5 kcal/mol  (loss of ketene)
  O=C1CC2(Cl)ON12   energy change -2.8 ± 0.5 kcal/mol; activation energy 47.9 ± 0.6 kcal/mol

**CCO/C(Cl)=N\CCO**
  C=C.O=C(Cl)NCCO   energy change -3.6 ± 0.6 kcal/mol; activation energy 49.6 ± 0.6 kcal/mol  (loss of ethylene)
  CCO.ClC1=NCCO1   energy change 6.7 ± 0.6 kcal/mol; activation energy 61.0 ± 0.6 kcal/mol  (loss of ethanol)
  C=NC(Cl)OCC.C=O   energy change 29.4 ± 0.6 kcal/mol; activation energy 62.6 ± 0.6 kcal/mol  (loss of formaldehyde)
  C=C.OCC/N=C(\O)Cl   energy change 18.5 ± 0.6 kcal/mol; activation energy 66.2 ± 0.6 kcal/mol  (loss of ethylene)
  C=C/N=C(/Cl)OCC.O   energy change 11.3 ± 0.6 kcal/mol; activation energy 70.2 ± 0.6 kcal/mol  (loss of water)

**C=C(C)/C=C(\COC)C(C)=N**
  CO/C=C(\C=C(C)C)C(C)=N   energy change -6.9 ± 0.8 kcal/mol; activation energy 36.5 ± 0.8 kcal/mol  ([1,5] hydrogen shift)
  C=C(C)CC(=C)C(C)=N.C=O   energy change 8.5 ± 0.8 kcal/mol; activation energy 51.0 ± 0.8 kcal/mol  (loss of formaldehyde)
  C=C(C)/C=C/COC.CC#N   energy change 4.2 ± 0.8 kcal/mol; activation energy 70.1 ± 2.1 kcal/mol
  C.C=C(C)/C=C(/C#N)COC   energy change 4.8 ± 0.8 kcal/mol; activation energy 103.3 ± 0.8 kcal/mol  (loss of methane)